Calculated reactions, lowest barriers found (gas phase, no zero-point energy; relative to separate molecules; machine-learned potential)

# CC1(C)OC1S.CC1=C(S)SC1
- CC1(C)O[C@H]1S[C@]1(C)CS[C@H]1S: energy change -24.4 ± 0.8 kcal/mol; Ea = 44.7 ± 2.2 kcal/mol